Lowest calculated barriers found (gas phase, no zero-point energy; products apart; from a machine-learned potential, ±2 kJ/mol)

Reactions of NOCC(=C=O)CCl
- C=C(CON)C(=O)Cl: Ea = 149 kJ/mol, ΔE -47 kJ/mol  ([1,3] shift of a group)
- O=C1NOCC1CCl: Ea = 210 kJ/mol, ΔE -119 kJ/mol
- NOC/C(C=O)=C\Cl: Ea = 275 kJ/mol, ΔE -4 kJ/mol  ([1,3] hydrogen shift)

* * *

Reactions of O/C=C(\CF)CCCl
- C=C(C=O)CCCl.F: Ea = 127 kJ/mol, ΔE -1 kJ/mol  (loss of hydrogen fluoride)
- C=C/C(=C/O)CF.Cl: Ea = 258 kJ/mol, ΔE 67 kJ/mol  (loss of hydrogen chloride)
- O[C]C(CF)CCCl: Ea = 305 kJ/mol, ΔE 183 kJ/mol  ([1,2] hydrogen shift)